Partners for NC=O: lowest calculated barriers found (gas phase, electronic energies; reactants and products apart; closed-shell steps only; machine-learned potential)

| partner | products | barrier (eV) | reaction energy (eV) |
|---|---|---|---|
| phenol | N[C@H](O)[C@H]1C=CC=CC1=O | 1.28 ± 0.03 | +0.75 ± 0.03 |
| vinyl alcohol | NC(O)CC=O | 1.02 ± 0.02 | -0.47 ± 0.02 |
| hydrogen chloride | NC(O)Cl | 0.61 ± 0.01 | +0.13 ± 0.01 |
| silane | NCO[SiH3] | 1.63 ± 0.01 | -1.14 ± 0.01 |
| cyclopentadiene | NC(O)C1C=CC=C1 | 1.37 ± 0.02 | +0.02 ± 0.02 |
| water | NC(O)O | 1.77 ± 0.01 | +0.10 ± 0.01 |
| dimethylamine | CN(C)C=O.N | 1.81 ± 0.02 | -0.33 ± 0.02 |
| N,N-dimethylvinylamine | CC(OC=N)N(C)C | 0.98 ± 0.02 | -0.24 ± 0.02 |
| hydrogen bromide | NC(O)Br | 0.38 ± 0.01 | +0.05 ± 0.01 |
| hydrazine | N.NNC=O | 1.78 ± 0.02 | -0.26 ± 0.02 |